Computed reactions, easiest found (electronic energies, gas phase; products apart; closed-shell steps only)

product, barrier, reaction energy (kcal/mol)

From COCCC(CN)C1CCC1
C=C(CCOC)C1CCC1.N	72.8 ± 0.8	+12.8 ± 0.8  (loss of ammonia)
C=N.COCCCC1CCC1	106.5 ± 0.8	+22.4 ± 0.8

From NC[C@@H](Br)C[C@H]1CO1
Br.NC/C=C/C1CO1	55.0 ± 0.6	+22.5 ± 0.6  (loss of hydrogen bromide)
O[C@@H]1CNC[C@@H](Br)C1	56.1 ± 0.6	-28.5 ± 0.6
CC(=O)CC(Br)CN	61.1 ± 2.1	-27.8 ± 0.6
NCC(Br)/C=C/CO	61.5 ± 0.6	-9.5 ± 0.6
NCC(Br)/C=C\CO	66.0 ± 0.6	-7.8 ± 0.6

From NCCCc1ccncc1
C1=CC2(CC=N1)CCCN2	64.7 ± 0.7	+22.4 ± 0.7
C=CCc1ccncc1.N	72.9 ± 0.7	+15.6 ± 0.7  (loss of ammonia)
C1=C[C@@H]2CCCN[C@H]2C=N1	85.7 ± 0.7	+19.8 ± 0.7
N[C@@H]1CCC2=CCN=C[C@H]21	92.6 ± 2.1	+17.3 ± 0.7
C1=NC2CC(=C1)CCCN2	129.7 ± 0.7	+29.7 ± 0.7